Calculated relative energies of isomers, kcal/mol (gas phase, electronic energies; best shapes found; machine-learned potential, ±0.7 kcal/mol)

isomer,energy
CP(CO)C1(C)CCPC1,0.0
CC1(CP)CCCP1CO,6.7
C[C@H]1PC[C@@]1(C)P(C)CO,15.1
C=CC(C)(CP)P(=C)(C)O,18.0
C=CC(C)(CP)P(C)CO,22.3

isomer,energy
COCOC(C)(C)SS,0.0
COCOC(C)(S)SC,9.4
COCOC(CS)SC,10.7